Lowest calculated barriers found (gas phase, electronic energies; reactants and products apart; from a machine-learned potential)

**C[S+]1[BH-]2CC21**

| product | barrier (kJ/mol) | reaction energy (kJ/mol) | kind |
|---|---|---|---|
| C=CBSC | 71 ± 2 | -158 ± 2 |  |
| CBCC=S | 182 ± 2 | -76 ± 2 |  |
| [BH2-]=C/C=[S+]/C | 182 ± 2 | -46 ± 2 |  |

**C=C[C@](N)(O)[C@@H](O)CC**

| product | barrier (kJ/mol) | reaction energy (kJ/mol) | kind |
|---|---|---|---|
| C=CC(=O)C(O)CC.N | 188 ± 3 | +22 ± 3 | loss of ammonia |
| C/C=C(\N)O.CCC=O | 192 ± 3 | +44 ± 3 |  |
| C/C=C(/N)O.CCC=O | 212 ± 3 | +44 ± 3 |  |
| C=CC(=N)C(O)CC.O | 241 ± 3 | +34 ± 3 | loss of water |
| C/C=C(/N)O.C/C=C/O | 248 ± 3 | +80 ± 3 |  |
| CC[C@@H]1OCC[C@]1(N)O | 314 ± 3 | -37 ± 3 |  |

**CO[C@H](O)[C@H]1O[C@@H]1C=O**

| product | barrier (kJ/mol) | reaction energy (kJ/mol) | kind |
|---|---|---|---|
| CO.O=C[C@H]1O[C@@H]1C=O | 204 ± 2 | +73 ± 2 | loss of methanol |
| COC(O)C(=O)CC=O | 255 ± 8 | -98 ± 2 |  |

**C=P.CC(=O)C[SiH2]Cl**

| product | barrier (kJ/mol) | reaction energy (kJ/mol) | kind |
|---|---|---|---|
| C=C(C[SiH2]Cl)OPC | 103 ± 2 | -91 ± 2 | addition |
| CC(=O)C[SiH](Cl)CP | 148 ± 2 | -157 ± 2 | addition |
| C/C(=C/[SiH2]Cl)OCP | 151 ± 2 | -8 ± 2 | addition |
| C=C(C[SiH2]Cl)OCP | 154 ± 2 | -7 ± 2 | addition |

**B.C#CC[SiH2]Cl**

| product | barrier (kJ/mol) | reaction energy (kJ/mol) | kind |
|---|---|---|---|
| BCl.C#CC[SiH3] | 48 ± 2 | 0 ± 2 |  |

**N#Cc1ccc([SiH2]Cl)cc1.O=CO**

| product | barrier (kJ/mol) | reaction energy (kJ/mol) | kind |
|---|---|---|---|
| N=C(OC=O)c1ccc([SiH2]Cl)cc1 | 96 ± 4 | -8 ± 4 | addition |
| N#Cc1ccc([SiH](Cl)OCO)cc1 | 142 ± 4 | -130 ± 4 | addition |
| N#Cc1ccc([SiH](Cl)OC=O)cc1.[H][H] | 179 ± 4 | -78 ± 4 |  |
| N#CC1=C[C@H](OC=O)[C@@H]([SiH2]Cl)C=C1 | 206 ± 4 | +80 ± 4 | addition |
| N#CC1(OC=O)C=CC([SiH2]Cl)=CC1 | 246 ± 4 | +104 ± 4 | addition |
| N#C[C@@H]1C=C[C@@]([SiH2]Cl)(C(=O)O)C=C1 | 268 ± 4 | +37 ± 4 | addition |
| N#CC1=C[C@H]2[C@H](C=C1)[Si@@H](Cl)O[C@H]2O | 271 ± 4 | -53 ± 4 |  |

**OC[SiH2]Cl.c1ccncc1**

| product | barrier (kJ/mol) | reaction energy (kJ/mol) | kind |
|---|---|---|---|
| OC[Si@H](Cl)[C@H]1C=CCN=C1 | 164 ± 3 | -2 ± 3 | addition |
| OC[Si@H](Cl)[C@@H]1C=CCN=C1 | 168 ± 3 | 0 ± 3 | addition |
| OC[SiH](Cl)N1C=CCC=C1 | 209 ± 3 | -70 ± 3 | addition |
| OC[SiH](Cl)C1C=CNC=C1 | 245 ± 3 | -8 ± 3 | addition |

**C=CC(=C)C.CS[SiH2]Cl**

| product | barrier (kJ/mol) | reaction energy (kJ/mol) | kind |
|---|---|---|---|
| C/C=C(/C)C[SiH](Cl)SC | 120 ± 3 | -138 ± 3 | addition |
| CS[SiH](Cl)CC=C(C)C | 185 ± 3 | -138 ± 3 | addition |
| C/C=C(\C)C[SiH](Cl)SC | 198 ± 3 | -134 ± 3 | addition |
| C=CC(C)CCS[SiH2]Cl | 354 ± 3 | -75 ± 3 | addition |